[1,3] shift of a group, calculated reaction energy and barrier (gas phase, electronic energies; closed-shell steps only)

(reaction energy, barrier; kcal/mol)
OC(Cl)=C=C1CC1>>OC1(C#CCl)CC1  -2.9 ± 0.5  66.8 ± 0.5
COCC(C#[O+])CO>>C[O+](CO)CC=C=O  13.4 ± 0.3  38.2 ± 0.3
NC(F)=C=C=O>>NC#CC(=O)F  2.8 ± 0.4  51.2 ± 0.4
CSC#CC(C)SS>>CC(=C=S)C(C)SS  -15.9 ± 0.6  63.8 ± 2.1
C/C(=C(\O)F)C(C)O>>C/C=C(/C)C(O)(O)F  -11.5 ± 0.6  68.4 ± 0.6
C/C(=C/CO)OCN>>C=CC(C)(O)OCN  -3.9 ± 0.6  59.2 ± 0.6
CON/C(=C/O)NO>>COC(O)C(=N)NO  -49.2 ± 0.6  33.3 ± 0.6
CC(=O)C1(CF)CC1>>CC1=C(CF)CCO1  -3.1 ± 0.6  54.5 ± 0.6
O=N[C@]1(O)SC[C@@H]1O>>OC1=NOSCC1O  -8.5 ± 0.6  44.7 ± 2.1
C[C@H]1[C@@](C)(F)[C@]1(F)C=C=N>>C[C@@H]1C(=N)C=C(F)[C@]1(C)F  -41.4 ± 0.7  46.4 ± 0.7
C=C1SC(F)N1O>>OCC1=NC(F)S1  -31.9 ± 0.5  53.7 ± 2.1
CB(C)C1=CC1O>>CB(C)C1(O)C=C1  6.9 ± 0.5  55.0 ± 0.5